Computed reactant, transition state and product (electronic energies, gas phase; from a machine-learned potential, ±0.5 kcal/mol)

CN1C(S)C1(C)C → CNC(C)(C)C=S

18
reactant, positions in Å
C -1.8 0.9 -0.4
N -0.6 0.6 0.4
C 0.6 1.1 -0.0
S 1.7 2.0 1.1
C 0.4 -0.4 0.1
C 0.9 -1.2 1.2
C 0.2 -1.2 -1.2
H -2.6 0.1 -0.2
H -1.6 0.9 -1.5
H -2.2 1.8 -0.1
H 0.7 1.5 -1.0
H 0.9 1.7 2.2
H 1.9 -1.6 1.0
H 0.2 -2.1 1.4
H 0.9 -0.6 2.1
H -0.1 -0.5 -2.1
H 1.2 -1.6 -1.5
H -0.5 -1.9 -1.2

18
transition state, 28.7 kcal/mol above the reactant
C -1.8 0.9 -0.2
N -0.5 0.7 0.4
C 0.8 1.1 -0.1
S 1.5 2.0 1.3
C 0.5 -0.4 0.0
C 1.1 -1.2 1.1
C 0.2 -1.1 -1.2
H -2.5 0.2 0.2
H -1.7 0.7 -1.3
H -2.1 1.9 -0.1
H 0.8 1.5 -1.1
H -0.0 1.3 1.5
H 2.0 -1.7 0.8
H 0.3 -2.0 1.4
H 1.3 -0.6 2.0
H -0.1 -0.5 -2.1
H 1.1 -1.7 -1.5
H -0.6 -1.8 -1.1

18
product, -10.1 kcal/mol relative to the reactant
C -1.6 0.7 -1.1
N -1.1 0.4 0.3
C 1.2 1.1 -0.1
S 2.5 1.2 -1.0
C 0.3 -0.1 0.3
C 0.6 -0.4 1.7
C 0.6 -1.3 -0.6
H -1.7 -0.2 -1.7
H -1.0 1.5 -1.5
H -2.6 1.1 -0.9
H 0.8 2.0 0.5
H -1.7 -0.3 0.7
H 1.7 -0.8 1.8
H -0.0 -1.3 2.0
H 0.5 0.4 2.4
H 0.4 -1.0 -1.7
H 1.6 -1.6 -0.5
H -0.1 -2.1 -0.3

Changing bonds at start, saddle and product (Å; atoms numbered as listed): N2–C3 1.45, 1.50, 2.38; S4–H12 1.34, 1.67, 4.71; N2–H12 2.63, 1.33, 1.01


CCP(Cl)C(C)=O → C=C.CC(=O)PCl (loss of ethylene)

15
reactant, positions in Å
C 2.0 0.5 1.1
C 1.1 -0.7 0.9
P -0.7 -0.2 0.9
Cl -1.6 -2.0 0.8
C -0.8 0.2 -1.0
C -2.2 0.3 -1.6
O 0.2 0.6 -1.6
H 1.9 1.2 0.3
H 3.0 0.2 1.2
H 1.7 1.1 2.0
H 1.3 -1.2 -0.0
H 1.2 -1.4 1.7
H -2.1 0.5 -2.6
H -2.7 -0.7 -1.4
H -2.8 1.0 -1.0

15
transition state, 56.7 kcal/mol above the reactant
C 1.7 0.4 0.9
C 1.5 -1.0 0.8
P -0.4 -0.6 0.9
Cl -2.3 -1.8 0.5
C -0.5 -0.1 -0.9
C -1.7 0.8 -1.3
O 0.3 -0.5 -1.7
H 1.8 0.9 -0.1
H 2.0 0.9 1.8
H -0.0 0.7 1.3
H 1.6 -1.6 -0.1
H 1.7 -1.6 1.7
H -1.3 1.5 -2.0
H -2.5 0.2 -1.7
H -2.1 1.4 -0.4

15
product, 30.1 kcal/mol relative to the reactant
C 2.4 0.6 0.8
C 2.5 -0.7 1.0
P -1.3 -1.3 0.6
Cl -3.0 -0.5 1.4
C -1.1 -0.2 -0.9
C -2.1 0.6 -1.5
O 0.1 -0.3 -1.4
H 1.9 1.0 -0.0
H 2.8 1.3 1.6
H -0.4 -0.5 1.3
H 2.1 -1.4 0.2
H 3.0 -1.2 1.8
H -1.8 1.0 -2.5
H -3.0 0.0 -1.7
H -2.4 1.4 -0.8

Changing bonds at start, saddle and product (Å; atoms numbered as listed): C1–H10 1.09, 1.85, 3.08; C2–P3 1.83, 1.93, 3.92; P3–H10 2.94, 1.48, 1.41


C/C(N=O)=C1/COCC1(C)P → CC1=NOP[C@]12COC[C@@H]2C

23
reactant, positions in Å
C -1.9 -1.2 -0.9
C -0.4 -1.4 -0.8
N 0.0 -2.6 -1.5
O 1.2 -2.9 -1.4
C 0.5 -0.5 -0.3
C 2.0 -0.7 -0.3
O 2.5 0.6 0.2
C 1.5 1.1 1.1
C 0.1 0.8 0.4
C -1.0 0.7 1.4
P -0.1 2.1 -0.9
H -2.4 -1.6 0.0
H -2.3 -1.9 -1.7
H -2.2 -0.2 -1.1
H 2.4 -0.8 -1.2
H 2.3 -1.5 0.4
H 1.7 2.1 1.3
H 1.5 0.5 2.1
H -2.0 0.6 1.0
H -1.0 1.6 2.1
H -0.9 -0.1 2.1
H -0.5 3.1 0.0
H -1.4 1.8 -1.3

23
transition state, 38.6 kcal/mol above the reactant
C -1.7 -1.8 -0.3
C -0.5 -1.3 -0.9
N -0.2 -1.6 -2.2
O 0.8 -0.9 -2.7
C 0.4 -0.4 -0.3
C 1.9 -0.7 -0.0
O 2.4 0.5 0.7
C 1.3 1.0 1.4
C 0.1 0.7 0.6
C -1.3 1.1 1.1
P 0.6 1.4 -1.4
H -1.6 -2.1 0.7
H -2.0 -2.7 -0.8
H -2.6 -1.1 -0.4
H 2.5 -0.8 -0.9
H 2.0 -1.5 0.7
H 1.5 2.1 1.6
H 1.3 0.5 2.4
H -2.0 0.9 0.4
H -1.3 2.1 1.4
H -1.5 0.5 2.0
H 0.4 2.5 -0.6
H -0.8 1.3 -1.7

23
product, -42.9 kcal/mol relative to the reactant
C -1.2 -1.9 0.1
C -0.4 -1.1 -0.9
N -0.5 -1.5 -2.1
O 0.3 -0.7 -3.0
C 0.5 0.1 -0.6
C 1.8 -0.5 0.0
O 2.2 0.5 1.0
C 1.0 0.9 1.6
C 0.1 1.2 0.4
C -1.4 1.2 0.8
P 0.7 0.8 -2.3
H -0.6 -2.0 1.0
H -1.4 -2.9 -0.3
H -2.1 -1.4 0.4
H 2.6 -0.6 -0.7
H 1.6 -1.4 0.5
H 1.2 1.8 2.2
H 0.6 0.2 2.3
H -2.0 1.2 -0.1
H -1.6 2.1 1.4
H -1.7 0.4 1.4
H 0.3 2.1 -0.0
H -0.5 1.4 -2.3

Changing bonds at start, saddle and product (Å; atoms numbered as listed): C9–P11 1.88, 2.20, 2.80; P11–H22 1.42, 1.43, 2.65; O4–P11 5.16, 2.70, 1.66; C5–P11 2.75, 2.10, 1.84; C9–H22 2.45, 2.23, 1.09